Isomers, calculated energies in kcal/mol (electronic energies, gas phase; best shapes found; from a machine-learned potential, ±0.6 kcal/mol)

C[NH+]1C(CC#N)CC1(C)C  0.0
CC(C)(C)[NH+]1CC1CC#N  10.4
C/[N+](=C/CC#N)C(C)(C)C  12.1
CC(C)C[NH+]1CC1CC#N  15.6

O=C=NC(=O)C1CC1  0.0
O=C1N=C2CCC2O1  19.2
O=C=NC1(O)C=CC1  23.8
O=C=N[C@]12CC[C@H]1O2  34.9
O=C1CCC2OC2=N1  43.0

FC1C=CNC=C1  0.0
FC1C=C[CH-][NH+]=C1  18.5
F[C@H]1[C@H]2C=NC[C@@H]12  20.3

C[C@@H](F)[C@@H](C=N)/C=C\Cl  0.0
N=CCC(F)C/C=C\Cl  0.7
N=CCC(F)/C=C/CCl  3.2
N[C@H]1C[C@@H](F)[C@@H]1/C=C\Cl  7.2

CC(=O)CCCN  0.0
CC(C=O)CCN  7.0
C=C(CO)CCN  17.4
C/C(=C/CN)CO  19.7
CC1(CCN)CO1  26.4

C/C=C(C)/C(O)=N/SCC=O  0.0
C/C=C(\C)C(=O)N1OCCS1  32.6
C/C=C(C)/C(O)=N/OCC=S  36.5
C=C/C(C)=C(\O)N1OCCS1  50.4